Computed reactions, easiest found (gas phase, no zero-point energy; products apart; closed-shell steps only; from a machine-learned potential)

C#C[C@H](O)N(C)[C@H](C)P
→ C#CC=O.CNC(C)P: energy change 15.1 ± 0.6 kcal/mol, Ea = 38.4 ± 0.6 kcal/mol
→ C=C=CO.C=NC(C)P: energy change 15.1 ± 0.6 kcal/mol, Ea = 60.5 ± 0.6 kcal/mol
→ C=C([O-])/C=[N+](/C)C(C)P: energy change -7.8 ± 0.6 kcal/mol, Ea = 80.2 ± 0.6 kcal/mol

---

C=C=C1OC1OCCl
→ C=C=CC(=O)OCCl: energy change -50.7 ± 0.6 kcal/mol, Ea = 43.5 ± 2.1 kcal/mol
→ C=C1C(=O)C1OCCl: energy change -7.0 ± 0.6 kcal/mol, Ea = 51.2 ± 0.6 kcal/mol  ([1,3] shift of a group)
→ C=C(CCl)C(=O)C=O: energy change -57.6 ± 0.6 kcal/mol, Ea = 53.9 ± 0.6 kcal/mol
→ C=C=C(C=O)OCCl: energy change -27.7 ± 0.6 kcal/mol, Ea = 56.4 ± 2.1 kcal/mol

---

CC(C)N(C)C(C)CS
→ C=C(C)N(C)C(C)C.S: energy change 12.2 ± 0.6 kcal/mol, Ea = 70.5 ± 0.7 kcal/mol  (loss of hydrogen sulfide)

---

CC(=O)OC(C)P
→ CC(=O)O.CC=P: energy change 13.0 ± 0.5 kcal/mol, Ea = 39.9 ± 0.5 kcal/mol  (loss of acetic acid)
→ C=CP.CC(=O)O: energy change 15.7 ± 0.5 kcal/mol, Ea = 50.8 ± 0.5 kcal/mol  (loss of acetic acid)
→ CC(=O)P.CC=O: energy change 26.5 ± 0.5 kcal/mol, Ea = 57.1 ± 0.5 kcal/mol  (loss of acetaldehyde)
→ C=C(O)OC(C)P: energy change 26.7 ± 0.5 kcal/mol, Ea = 74.2 ± 0.5 kcal/mol  ([1,3] hydrogen shift)
→ C[C@H]1OP[C@H](C)O1: energy change -0.5 ± 0.5 kcal/mol, Ea = 78.0 ± 0.5 kcal/mol

---

C/C(Cl)=C(\N)Br
→ Br.CC(Cl)=C=N: energy change 26.3 ± 0.5 kcal/mol, Ea = 42.5 ± 0.5 kcal/mol  (loss of hydrogen bromide)
→ CC(Cl)C(=N)Br: energy change -7.7 ± 0.4 kcal/mol, Ea = 62.1 ± 0.4 kcal/mol  ([1,3] hydrogen shift)

---

CCCC(O)(OOC)C(=N)O
→ CCCC(O)(OOC)C(N)=O: energy change -16.2 ± 0.8 kcal/mol, Ea = 36.2 ± 0.8 kcal/mol  ([1,3] hydrogen shift)
→ CCCC(=O)C(=N)O.COO: energy change 10.1 ± 0.8 kcal/mol, Ea = 49.4 ± 0.8 kcal/mol
→ CCCC(=O)OOC.O.[C-]#[NH+]: energy change 29.0 ± 0.8 kcal/mol, Ea = 58.5 ± 0.8 kcal/mol

---

C=C(C)C(F)(S)CC=O
→ C=C(C)C(=S)CC=O.F: energy change 6.4 ± 0.6 kcal/mol, Ea = 43.2 ± 0.6 kcal/mol  (loss of hydrogen fluoride)
→ C=C1C[C@H](O)C[C@]1(F)S: energy change -7.9 ± 0.6 kcal/mol, Ea = 46.2 ± 0.6 kcal/mol
→ C=C(C)/C(S)=C/C=O.F: energy change 5.3 ± 0.6 kcal/mol, Ea = 50.0 ± 0.6 kcal/mol  (loss of hydrogen fluoride)
→ C=C(C)/C(F)=C/C=O.S: energy change 13.1 ± 0.6 kcal/mol, Ea = 62.0 ± 0.6 kcal/mol  (loss of hydrogen sulfide)
→ CC1(C)OC=CC1(F)S: energy change -6.4 ± 0.6 kcal/mol, Ea = 63.7 ± 0.6 kcal/mol
→ C=C(C)C(F)(S)/C=C\O: energy change 6.1 ± 0.6 kcal/mol, Ea = 72.2 ± 0.6 kcal/mol  ([1,3] hydrogen shift)
→ CC1=C[C@H](O)C[C@]1(F)S: energy change -12.1 ± 0.6 kcal/mol, Ea = 78.3 ± 0.7 kcal/mol
→ C=C(C)C(F)=S.CC=O: energy change 11.5 ± 0.6 kcal/mol, Ea = 83.2 ± 0.6 kcal/mol  (loss of acetaldehyde)
→ C=CC.O=CCC(F)=S: energy change 20.3 ± 0.6 kcal/mol, Ea = 99.9 ± 2.1 kcal/mol  (loss of propene)

---

CCC(C)(CS)C(=O)O
→ CCC1(C)CSC1(O)O: energy change 20.7 ± 0.6 kcal/mol, Ea = 48.7 ± 0.6 kcal/mol
→ C=S.CCC(C)=C(O)O: energy change 53.8 ± 0.6 kcal/mol, Ea = 51.2 ± 0.7 kcal/mol
→ CCC1(C)CSC1=O.O: energy change 16.5 ± 0.6 kcal/mol, Ea = 54.2 ± 0.7 kcal/mol  (loss of water)
→ C=C.CC(CS)=C(O)O: energy change 50.3 ± 0.6 kcal/mol, Ea = 70.6 ± 0.6 kcal/mol  (loss of ethylene)
→ CCC(C)CS.O=C=O: energy change -3.0 ± 0.6 kcal/mol, Ea = 79.0 ± 0.6 kcal/mol  (loss of carbon dioxide)
→ C=S.CCC(C)C(=O)O: energy change 27.2 ± 0.6 kcal/mol, Ea = 82.0 ± 0.6 kcal/mol